Computed activation energies (gas phase, no zero-point energy; relative to separate molecules; closed-shell steps only; machine-learned potential, ±2 kJ/mol)

C[C:1](NCc1ccccc1)=[O:2].O[NH2:3]>>C[C:1](NCc1ccccc1)([OH:2])[NH:3]O
broken N3–H4; formed C1–N3, O2–H4
activation energy 187 kJ/mol

NC[C:1](N)=[O:2].N[OH:3]>>NC[C:1](N)([OH:2])[O:3]N
broken O3–H4; formed C1–O3, O2–H4
activation energy 151 kJ/mol

NC[C:1](=O)[NH2:2].O[NH2:3]>>NC[C:1](=O)[NH:3]O.[NH3:2]
broken C1–N2, N3–H4; formed C1–N3, N2–H4
activation energy 180 kJ/mol